Calculated start, saddle point and product (gas phase, electronic energies; ±0.03 eV)

CC(=N)C1=COCOC1C → C/C=C(\COC=O)C(C)=N

21
reactant, positions in Å
C -0.039 -0.629 2.559
C -0.211 0.314 1.396
N -0.656 1.511 1.517
C 0.175 -0.143 0.055
C 0.841 -1.302 -0.103
O 1.385 -1.705 -1.271
C 1.486 -0.616 -2.181
O 0.275 0.023 -2.343
C -0.148 0.706 -1.152
C -1.632 0.944 -1.339
H -0.400 -0.159 3.471
H 1.009 -0.891 2.700
H -0.595 -1.553 2.399
H -0.866 1.707 2.493
H 1.017 -2.006 0.696
H 1.780 -1.039 -3.135
H 2.247 0.070 -1.789
H 0.374 1.665 -1.083
H -2.154 -0.010 -1.381
H -2.021 1.540 -0.520
H -1.789 1.470 -2.279

21
transition state, 3.41 eV above the reactant
C 0.609 -0.135 2.573
C -0.015 0.610 1.418
N -0.539 1.788 1.523
C -0.049 -0.047 0.141
C 0.720 -1.193 -0.175
O 0.373 -1.740 -1.471
C 1.116 -0.776 -2.099
O 0.608 0.446 -2.108
C -0.460 0.697 -1.094
C -1.802 0.339 -1.686
H 0.511 0.438 3.492
H 1.670 -0.315 2.390
H 0.129 -1.103 2.716
H -0.460 2.120 2.481
H 0.940 -1.977 0.537
H 1.724 -1.031 -2.958
H 1.819 -0.782 -0.601
H -0.402 1.767 -0.912
H -1.880 -0.730 -1.867
H -2.570 0.633 -0.970
H -1.965 0.883 -2.616

21
product, -0.23 eV relative to the reactant
C 1.741 0.642 1.584
C 0.478 1.091 0.900
N 0.073 2.302 0.881
C -0.359 0.056 0.226
C 0.267 -1.231 -0.240
O 0.355 -1.291 -1.687
C 1.341 -0.571 -2.222
O 2.153 0.069 -1.611
C -1.666 0.290 0.043
C -2.645 -0.605 -0.637
H 2.163 1.457 2.168
H 2.473 0.327 0.842
H 1.549 -0.202 2.250
H 0.712 2.891 1.411
H -0.347 -2.088 0.015
H 1.306 -0.654 -3.311
H 1.262 -1.372 0.169
H -2.037 1.244 0.402
H -2.232 -1.576 -0.894
H -3.529 -0.749 -0.014
H -2.986 -0.138 -1.564

Changing bonds at start, saddle and product (Å; atoms numbered as listed): C7–H17 1.10, 1.65, 2.52; O8–C9 1.44, 1.49, 4.17; C5–H17 2.59, 1.25, 1.09